Lowest calculated barriers found (gas phase, no zero-point energy; products apart; closed-shell steps only)

product, barrier, reaction energy (kcal/mol)

**C[C@H]1OCC=C2O[C@H]21**
C[C@H]1OC[C@H]2C(=O)[C@@H]12	9.3 ± 0.4	-32.0 ± 0.3  ([1,3] shift of a group)
CC1OCC=C1C=O	49.1 ± 2.1	-52.7 ± 0.3
**C[C@@]12CC[C@@H](C1)C2**
C=CCCC(=C)C	64.6 ± 2.0	8.3 ± 0.3
CC1(C)CC=CC1	68.1 ± 2.0	-10.3 ± 0.3
C=C1CCC(C)C1	89.8 ± 0.3	-8.8 ± 0.3
**C/[O+]=C(/Cl)C12C[BH-]1O2**
B=O.C=C=C(Cl)OC	46.0 ± 0.6	13.5 ± 0.6
C=[O+][C-](Cl)C1CBO1	59.8 ± 0.6	42.2 ± 0.6
**C1COSC1**
O=S1CCC1	50.7 ± 2.0	8.2 ± 0.3  ([1,2] shift of a group)
OCCC=S	73.0 ± 0.3	-2.5 ± 0.4